Loss of acetaldehyde, calculated (electronic energies, gas phase; closed-shell steps only; from a machine-learned potential)

barrier in kJ/mol
CC(=O)[BH-](CS)[S+]=N → CC=O.SCB1NS1: 129 ± 2
C#CC(C)(CCl)OCC → C=C=C(C)CCl.CC=O: 189 ± 3
C[C@@H](O)S[C@@H](C)O → CC(O)S.CC=O: 202 ± 2
CC(=O)C(S)/C=C(\C)N → C=C(N)/C=C/S.CC=O: 267 ± 3
CC(=O)[SH+]Cc1cccs1 → C1=CC2(CS2)[S+]=C1.CC=O: 271 ± 9
CC(=O)CC(O)c1ccccc1 → C=C(O)c1ccccc1.CC=O: 320 ± 2
CC(=O)C1CCC(=O)C1 → CC=O.O=C1C=CCC1: 338 ± 2
C#C/C(Br)=C(\C)CC(C)O → C#CC(Br)=C(C)C.CC=O: 371 ± 3
CCN(CC)CC(C)O → CC=O.CCN(C)CC: 375 ± 3
CC(O)CC=C=CCl → CC=C=CCl.CC=O: 377 ± 2